Calculated reactions, lowest barriers found (gas phase, electronic energies; reactants and products apart)

reaction, reaction energy, barrier (kJ/mol)
C=N/C(=C/N=O)C(O)O -> C=NC(/C=N\O)=C(O)O | -91 ± 3 | 107 ± 3
C=N/C(=C/N=O)C(O)O -> C=N[C@@]1(/C=N\O)O[C@H]1O | 5 ± 3 | 108 ± 3
C=N/C(=C/N=O)C(O)O -> O=NC1CN=C1C(O)O | 26 ± 3 | 160 ± 9
C=N/C(=C/N=O)C(O)O -> C=N/C(C=O)=C/N=O.O | 47 ± 3 | 210 ± 3
C=N/C(=C/N=O)C(O)O -> CN=C=CN=O.O=CO | 29 ± 3 | 211 ± 3
C=N/C(=C/N=O)C(O)O -> C=NC(=C=NO)C(O)O | 26 ± 3 | 254 ± 3
C=N/C(=C/N=O)C(O)O -> O=N/C=C1/NCOC1O | -52 ± 3 | 255 ± 3
SC1=CCS/C1=C\Cl -> [S-]C1=CC[S+]=C1CCl | 88 ± 9 | 156 ± 2
SC1=CCS/C1=C\Cl -> S=C1CCS/C1=C\Cl | -5 ± 2 | 236 ± 2
SC1=CCS/C1=C\Cl -> Cl[C@@H]1SC2=CCS[C@H]21 | 54 ± 2 | 322 ± 2
SC1=CCS/C1=C\Cl -> Sc1ccsc1CCl | -60 ± 2 | 335 ± 2
SC1=CCS/C1=C\Cl -> SC1=C2SC[C@@H]1[C@@H]2Cl | 322 ± 2 | 375 ± 2
BC(=O)C(=C)Cl.F[C@@]12C[C@@H]1C=N2 -> B/C(O)=C(\Cl)C[C@@H]1[C@@H]2C=N[C@]12F | -90 ± 4 | 210 ± 4
CC(=C=NS)OC(C)C -> C=CC.CC(=O)/C=N/S | -26 ± 3 | 187 ± 3
CC(=C=NS)OC(C)C -> C=CC.CC(=O)/C=N\S | -6 ± 3 | 192 ± 3
CC(=C=NS)OC(C)C -> CC#CNS.CC(C)=O | 63 ± 3 | 233 ± 3